Loss of hydrogen, calculated (gas phase, electronic energies; products apart; closed-shell steps only; machine-learned potential)

reaction energy, barrier in kcal/mol
O=C1[BH2-][SH+]C1 → O=C1BSC1.[H][H]: 5.6 ± 0.4, 26.5 ± 0.3
CC[SiH2]CCC(C)(C)N → CC[SiH]1CCC(C)(C)N1.[H][H]: -3.4 ± 0.6, 48.3 ± 0.6
OCC1N=NCO1 → OCc1nnco1.[H][H]: 8.1 ± 0.5, 53.8 ± 0.5
CN(C)C(=C=N)NSN → CN(C)/C(C#N)=N\SN.[H][H]: 0.1 ± 0.6, 59.9 ± 0.8
CSC(C)/C(C)=C/N → C=C(C=N)C(C)SC.[H][H]: 34.7 ± 0.6, 69.4 ± 0.6
C[C@H]([SiH3])C[C@](C)(F)CN → C[C@H]1C[C@](F)(CN)C[SiH2]1.[H][H]: 12.5 ± 0.6, 81.0 ± 0.6
CC(C)(N)CC=O → CC(C)(N)C=C=O.[H][H]: 35.7 ± 0.5, 82.3 ± 0.5
CNC#CC(C)C → CN=C=C=C(C)C.[H][H]: 30.8 ± 0.5, 83.2 ± 0.5
CCN(C)[SiH](C)C[SiH3] → CCN1C[SiH2]C[SiH]1C.[H][H]: 12.6 ± 0.6, 83.7 ± 0.6
C[C@H]1CC[C@H](C)N1 → C=C1CCC(C)N1.[H][H]: 28.9 ± 0.5, 89.1 ± 0.6
O[C@H]1OB[C@@H](Br)P1 → O=C1OBC(Br)P1.[H][H]: 15.1 ± 0.5, 90.1 ± 0.5
CC([SiH3])(CN)CN → CC([SiH3])(C=N)CN.[H][H]: 28.7 ± 0.5, 103.2 ± 0.5